Calculated barriers (electronic energies, gas phase; relative to separate molecules; ±0.019 eV)

reaction, barrier (eV)
BC(CC(C)C)N(C)CSC>>CSC/[N+](C)=C/[BH2-]CC(C)C,0.85
C=CO.CC#CC1C=CCC1>>C/C(=C\C1C=CCC1)CC=O,1.26
C=CO.CC#CC1C=CCC1>>CC#C[C@H]1CC=C[C@H]1[C@@H](C)O,1.85
C=CO.CC#CC1C=CCC1>>C=CO[C@H]1CC[C@@H](C#CC)C1,2.07
C=CO.CC#CC1C=CCC1>>C=CO/C(C)=C/C1C=CCC1,2.27